Calculated relative energies of isomers, eV (gas phase, no zero-point energy; best shapes found; from a machine-learned potential, ±0.02 eV)

N#C[C@H]1CSC[C@H]1O < N=C1CCSC1C=O < N#CCCSCC=O < N#CCCS/C=C/O < N=C1CCSC=CO1 < N=C=CCSCC=O < OC1CSCC=C=N1
0.00, 0.40, 0.43, 0.74, 0.83, 1.56, 1.71